Computed reactant, transition state and product (electronic energies, gas phase; ±0.5 kcal/mol)

O=C1CC(CBr)C1 → C=C=O.C=CCBr (retro-[2+2] cycloaddition)

Reactant (Å):
O 1.37 0.19 2.43
C 0.68 -0.10 1.51
C 0.89 -0.95 0.25
C -0.41 -0.31 -0.32
C -0.10 0.73 -1.37
Br -1.70 1.71 -1.88
C -0.73 0.30 1.07
H 1.82 -0.78 -0.29
H 0.78 -2.01 0.47
H -1.15 -1.02 -0.69
H 0.60 1.47 -1.00
H 0.28 0.29 -2.28
H -0.98 1.36 1.11
H -1.49 -0.26 1.63

Transition state (Å), 50 kcal/mol above it:
O 1.55 0.85 1.16
C 0.91 -0.16 0.95
C 1.20 -1.47 0.60
C -0.71 -0.02 -0.44
C -0.30 1.15 -1.24
Br -1.90 2.23 -1.60
C -0.81 0.05 0.96
H 2.21 -1.84 0.71
H 0.39 -2.18 0.50
H -0.96 -0.94 -0.96
H 0.38 1.78 -0.69
H 0.09 0.88 -2.21
H -0.91 1.03 1.42
H -1.30 -0.75 1.48

Product (Å), at 23 kcal/mol:
O 2.07 0.85 0.65
C 2.02 -0.31 0.58
C 1.97 -1.62 0.49
C -1.28 0.12 -0.32
C -0.73 1.35 -0.96
Br -2.16 2.33 -1.87
C -1.30 -0.07 1.00
H 2.89 -2.17 0.47
H 1.01 -2.10 0.46
H -1.69 -0.63 -0.99
H -0.31 2.03 -0.23
H -0.01 1.13 -1.73
H -0.91 0.68 1.67
H -1.70 -0.97 1.43

Bond lengths, start to saddle to product (Å; atoms in order): C2-C7 1.53, 1.73, 3.35; C3-C4 1.56, 2.61, 3.78


C[C@@H]1N[C@]1(O)C#N → CC(N)C(=O)C#N

Reactant (Å):
C 1.51 -0.60 0.29
C 0.57 0.24 -0.52
N -0.15 1.37 0.09
C -0.89 0.20 -0.34
O -1.71 0.36 -1.45
C -1.44 -0.66 0.70
N -1.86 -1.33 1.54
H 1.08 -0.84 1.26
H 2.44 -0.06 0.46
H 1.74 -1.53 -0.22
H 0.88 0.46 -1.54
H -0.03 1.35 1.10
H -2.30 1.09 -1.27

Transition state (Å), 42 kcal/mol above it:
C 1.45 -0.49 0.29
C 0.42 0.13 -0.60
N -0.35 1.28 -0.01
C -1.04 -0.07 -0.40
O -1.85 0.38 -1.34
C -1.50 -0.94 0.67
N -1.84 -1.65 1.52
H 1.05 -0.68 1.29
H 2.32 0.16 0.38
H 1.77 -1.44 -0.13
H 0.70 0.31 -1.63
H -0.13 1.56 0.94
H -1.20 1.49 -0.88

Product (Å), at -16 kcal/mol:
C 1.24 -0.54 0.17
C 0.17 0.31 -0.49
N -0.13 1.46 0.34
C -1.10 -0.49 -0.63
O -1.62 -0.79 -1.67
C -1.71 -0.93 0.65
N -2.17 -1.32 1.64
H 0.94 -0.81 1.18
H 2.18 0.02 0.22
H 1.43 -1.45 -0.39
H 0.47 0.56 -1.51
H 0.71 1.84 0.76
H -0.58 2.20 -0.19

Bond lengths, start to saddle to product (Å; atoms in order): N3-C4 1.46, 1.56, 2.39; O5-H13 0.96, 1.37, 3.50; N3-H13 2.56, 1.24, 1.01


F[C@H]1O[C@H]2C[C@@]12Br → O=CC/C(Br)=C/F

Reactant (Å):
F 1.36 0.60 -1.63
C 1.10 0.54 -0.30
O 0.10 1.48 0.08
C -0.68 0.43 0.67
C -1.11 -0.51 -0.40
C 0.27 -0.62 0.18
Br 0.99 -2.16 0.98
H 2.04 0.70 0.23
H -1.13 0.60 1.63
H -1.78 -1.30 -0.06
H -1.25 -0.15 -1.41

Transition state (Å), 41 kcal/mol above it:
F 2.18 0.15 -1.15
C 1.24 0.38 -0.24
O -0.19 1.61 -0.18
C -0.86 0.73 0.49
C -1.15 -0.49 -0.27
C 0.31 -0.67 0.03
Br 1.02 -2.41 0.31
H 1.63 1.06 0.51
H -1.09 0.86 1.54
H -1.74 -1.24 0.25
H -1.43 -0.37 -1.31

Product (Å), at -22 kcal/mol:
F 2.78 -0.44 -0.21
C 1.53 -0.00 -0.16
O -1.45 2.00 -0.18
C -1.05 1.05 0.43
C -0.94 -0.34 -0.14
C 0.48 -0.82 -0.19
Br 0.74 -2.68 -0.31
H 1.45 1.07 -0.12
H -0.73 1.15 1.49
H -1.51 -1.01 0.51
H -1.39 -0.36 -1.14

Changing bonds at start, saddle and product (Å; atoms numbered as listed): C2-O3 1.42, 1.88, 3.59; C4-C6 1.50, 1.88, 2.49